Easiest reactions found, calculated (electronic energies, gas phase; products apart; closed-shell steps only; ±0.6 kcal/mol)

# C=CC(C)(CC)N(C)N

| product | barrier (kcal/mol) | reaction energy (kcal/mol) |
|---|---|---|
| C/C=C(\C)N(C)N.C=C | 58.5 | 20.4 |
| C=CC(C)(CC)N=C.N | 72.9 | -11.0 |